Calculated start, saddle point and product (electronic energies, gas phase; machine-learned potential, ±0.6 kcal/mol)

C#CC1N=CCC(=N)O1 → O=C1C/C=N\C=C=CN1 ([3,3] sigmatropic shift)

Start (Å)
C 0.373 -2.808 -0.358
C 0.565 -1.811 0.291
C 0.788 -0.585 1.071
N -0.464 -0.163 1.681
C -1.195 0.552 0.928
C -0.817 0.900 -0.481
C 0.672 1.098 -0.612
N 1.277 1.849 -1.428
O 1.429 0.416 0.281
H 0.213 -3.691 -0.925
H 1.503 -0.780 1.864
H -2.145 0.896 1.322
H -1.110 0.061 -1.119
H -1.341 1.784 -0.836
H 0.606 2.339 -2.011

Saddle point (Å), 38.0 kcal/mol above the start
C 1.126 -1.512 -0.997
C 0.431 -1.871 -0.018
C -0.143 -1.256 1.090
N -1.448 -0.766 0.957
C -1.653 0.381 0.445
C -0.620 1.370 -0.058
C 0.758 0.772 0.107
N 1.550 0.421 -0.885
O 0.950 0.279 1.265
H 1.604 -1.756 -1.920
H 0.116 -1.578 2.088
H -2.691 0.691 0.358
H -0.716 2.283 0.535
H -0.858 1.624 -1.093
H 1.201 0.800 -1.763

Product (Å), -11.7 kcal/mol from the start
C 0.964 -0.924 -1.202
C 0.241 -1.561 -0.308
C -0.470 -1.726 0.783
N -1.636 -0.969 1.062
C -1.659 0.261 0.726
C -0.668 1.132 -0.030
C 0.847 1.042 0.165
N 1.539 0.298 -0.777
O 1.418 1.718 0.992
H 1.096 -1.222 -2.231
H -0.234 -2.484 1.517
H -2.580 0.783 0.969
H -0.906 2.160 0.235
H -0.893 1.005 -1.091
H 2.542 0.368 -0.696

Changing bonds at start, saddle and product (Å; atoms numbered as listed): C3–O9 1.43, 1.89, 3.93; C1–N8 4.86, 1.98, 1.42


CC(=O)NCCO.[Cl-] → C/C([O-])=N/CCCl.O

Start (Å)
C -0.444 -1.947 -1.406
C -0.212 -0.524 -0.968
O 0.073 0.361 -1.794
N -0.346 -0.302 0.336
C -0.306 1.024 0.919
C 1.067 1.680 0.915
O 1.422 2.230 -0.337
H -1.346 -1.971 -2.017
H -0.567 -2.615 -0.555
H 0.389 -2.263 -2.031
H -0.586 -1.092 0.964
H -0.644 0.905 1.948
H -1.003 1.681 0.394
H 1.063 2.501 1.636
H 1.806 0.944 1.250
H 1.017 1.652 -1.011
Cl -1.085 -2.589 2.254

Saddle point (Å), 65.7 kcal/mol above the start
C -1.001 -1.953 -1.755
C -0.888 -0.526 -1.251
O -1.153 0.418 -1.983
N -0.458 -0.414 0.018
C -0.225 0.844 0.700
C 0.953 0.731 1.628
O 1.981 2.552 0.728
H -1.920 -2.048 -2.327
H -0.987 -2.690 -0.954
H -0.164 -2.147 -2.424
H -0.342 -1.241 0.580
H -1.110 1.137 1.267
H 0.006 1.616 -0.025
H 1.076 1.492 2.373
H 1.859 0.304 1.245
H 2.280 2.415 -0.177
Cl 0.389 -0.817 2.859

Product (Å), 34.5 kcal/mol from the start
C -0.882 -1.544 -1.743
C -0.939 -0.175 -1.081
O -1.723 0.680 -1.566
N -0.143 -0.032 -0.030
C -0.226 1.271 0.580
C 0.383 1.258 1.963
O 2.229 -1.330 0.286
H -1.838 -2.049 -1.590
H -0.084 -2.159 -1.331
H -0.744 -1.422 -2.817
H 1.318 -0.914 0.198
H -1.253 1.646 0.622
H 0.344 2.020 0.005
H 0.528 2.266 2.344
H 1.322 0.712 1.975
H 2.688 -0.999 -0.486
Cl -0.680 0.444 3.170

Bond lengths, start to saddle to product (Å; atoms in order): N4–H11 1.04, 1.01, 1.72; C6–O7 1.41, 2.28, 3.59; C6–Cl17 4.97, 2.06, 1.80; O7–H11 4.09, 4.45, 1.00